Computed barriers for different R in [R]C[Si](C)(C)Cl with methanol (gas phase, electronic energies; reactants and products apart; closed-shell steps only; lowest routes found; ±0.7 kcal/mol)

R = aminomethyl: CO.C[Si](C)(Cl)CCN → CCl.C[Si](C)(O)CCN

barrier, reaction energy (kcal/mol)
R = carbamoyl, 62.9, -7.6
R = acetyl, 63.6, -7.1
R = hydroxy, 63.8, -5.4
R = aminomethyl, 66.0, -3.7
R = 2-oxopropyl, 66.8, -4.8